Easiest reactions found, calculated (electronic energies, gas phase; products apart; closed-shell steps only)

reaction, barrier, reaction energy (kcal/mol)
CC1=C(O)N(O)CC1>>CC1=CCN=C1O.O  38 ± 2  -37 ± 1
CC1=C(O)N(O)CC1>>CC1CCN(O)C1=O  61 ± 1  -21 ± 1
CC1=C(O)N(O)CC1>>C[C@H]1CCN2O[C@]12O  64 ± 1  6 ± 1
CC1=C(O)N(O)CC1>>CC(=C=O)CCNO  79 ± 1  15 ± 1
CC1(C)C(=S)CC[Si]12CC2>>C=C[SiH]1CCC(=S)C1(C)C  62 ± 1  -10 ± 1
CC1(C)C(=S)CC[Si]12CC2>>C/C=[Si]1/CCC(=S)C1(C)C  67 ± 1  11 ± 1
CC1(C)C(=S)CC[Si]12CC2>>C=C(C)[Si]1(CCC=S)CC1  68 ± 1  19 ± 1
CC1(C)C(=S)CC[Si]12CC2>>CC[Si]1=CCC(=S)C1(C)C  74 ± 2  12 ± 1
C/C(Cl)=N/N1CCOC1>>C1=NCOC1.CC(=N)Cl  71 ± 1  -8 ± 1